Calculated reactions (gas phase, electronic energies; products apart; closed-shell steps only; ±3 kJ/mol)

reactant: C[CH:4](OCO)[S:3][CH2:2]C=[CH2:1]
product: C([CH3:1])=[CH2:2].C[C:4](OCO)=[S:3]
bonds: broken C2–S3, C4–H5; formed C1–H5
barrier: 168 kJ/mol
reaction energy: 17 kJ/mol

reactant: C=CC[S:1][CH:2](C)[O:3][CH2:4][OH:5]
product: C=CC[SH:1].C[CH:2]=[O:3].[CH2:4]=[O:5]
bonds: broken S1–C2, O3–C4, O5–H6; formed S1–H6
barrier: 191 kJ/mol
reaction energy: 130 kJ/mol

reactant: C=CCSC(C)[O:1][CH2:2][OH:3]
product: C=CCSC(C)[OH:1].[CH2:2]=[O:3]
bonds: broken O1–C2, O3–H4; formed O1–H4
barrier: 210 kJ/mol
reaction energy: 73 kJ/mol

reactant: C=CC[S:1][CH:2](OCO)[CH3:3]
product: C=CC[SH:1].OCO[CH:2]=[CH2:3]
bonds: broken S1–C2, C3–H4; formed S1–H4
barrier: 267 kJ/mol
reaction energy: 107 kJ/mol

reactant: C=CCS[CH:1](C)[O:2][CH2:3]O
product: C=CCS[C:1](C)=[O:2].O[CH3:3]
bonds: broken C1–H4, O2–C3; formed C3–H4
barrier: 330 kJ/mol
reaction energy: 7 kJ/mol

reactant: CC(O[CH2:3]O)SC[CH:2]=[CH2:1]
product: C[C@H]1O[C@@H:3](O)[CH2:1][CH2:2]CS1
bonds: broken C3–H4; formed C1–C3, C2–H4
barrier: 409 kJ/mol
reaction energy: -83 kJ/mol

reactant: C[C@@H]1CNC[C@@H:1]1[CH2:2][OH:3]
product: CC1CNC[CH2:1]1.[CH2:2]=[O:3]
bonds: broken C1–C2, O3–H4; formed C1–H4
barrier: 400 kJ/mol
reaction energy: 91 kJ/mol

reactant: C[C@@H]1C[NH:1][CH2:2][C@@H:3]1CO
product: CC(C[N:1]=[CH2:2])[CH2:3]CO
bonds: broken N1–H4, C2–C3; formed C3–H4
barrier: 455 kJ/mol
reaction energy: 46 kJ/mol

reactant: C[C:2](N)(C(/C(O)=C\N)=[CH2:1])[N:3]=[NH:4]
product: C/[C:2](N)=C(\C(O)=C/N)[CH3:1].[N:3]#[N:4]
bonds: broken C2–N3, N4–H5; formed C1–H5
barrier: 72 kJ/mol
reaction energy: -239 kJ/mol

reactant: C=C(/C([OH:1])=[CH:2]\N)C(C)(N)[N:3]=[NH:4]
product: C=C1C(=[O:1])[C@H:2](N)[NH:4][NH:3][C@]1(C)N
bonds: broken O1–H5; formed C2–N4, N3–H5
barrier: 113 kJ/mol
reaction energy: -83 kJ/mol